Computed reactions, easiest found (gas phase, electronic energies; relative to separate molecules; from a machine-learned potential, ±5 kJ/mol)

Start: CC(=O)OC(=O)CC(=O)O.Nc1ccccc1

| product | reaction energy (kJ/mol) | barrier (kJ/mol) | kind |
|---|---|---|---|
| CC(=O)OC(=O)CC(O)(O)C1C=CC=CC1=N | 103 | 173 | addition |